Calculated reaction path (gas phase, electronic energies; ±0.5 kcal/mol)

C[C@H]1C[C@H](C)OCO1 → C=CCC(C)OCO

20
reactant, positions in Å
C 2.499 0.439 -0.036
C 0.993 0.415 0.029
C 0.407 -0.955 -0.276
C -1.099 -0.977 -0.026
C -1.908 -0.295 -1.120
O -1.376 -0.427 1.265
C -0.782 0.823 1.466
O 0.612 0.789 1.350
H 2.914 -0.274 0.674
H 2.871 1.432 0.212
H 2.838 0.176 -1.037
H 0.584 1.160 -0.669
H 0.886 -1.677 0.388
H 0.623 -1.241 -1.307
H -1.432 -2.011 0.051
H -1.593 0.732 -1.296
H -2.961 -0.291 -0.851
H -1.788 -0.842 -2.055
H -1.013 1.117 2.484
H -1.185 1.558 0.756

20
transition state, 69 kcal/mol above the reactant
C 2.419 0.364 -0.207
C 0.919 0.333 -0.012
C 0.384 -1.092 -0.235
C -1.102 -1.213 -0.199
C -1.922 -0.677 -1.214
O -1.597 0.369 0.971
C -0.655 1.249 1.475
O 0.660 0.753 1.309
H 2.898 -0.299 0.514
H 2.797 1.370 -0.048
H 2.684 0.038 -1.212
H 0.433 1.020 -0.717
H 0.835 -1.724 0.529
H 0.724 -1.437 -1.215
H -1.535 -1.886 0.525
H -1.999 0.274 -0.313
H -2.910 -1.095 -1.343
H -1.437 -0.307 -2.107
H -0.762 1.396 2.551
H -0.744 2.215 0.957

20
product, 15 kcal/mol relative to the reactant
C 2.279 0.576 -0.032
C 0.793 0.281 0.005
C 0.476 -1.110 -0.539
C -0.984 -1.431 -0.480
C -1.789 -1.449 -1.543
O -1.922 0.976 1.307
C -0.610 1.374 1.593
O 0.346 0.382 1.357
H 2.801 -0.113 0.631
H 2.475 1.592 0.306
H 2.676 0.459 -1.040
H 0.255 1.019 -0.603
H 1.045 -1.836 0.047
H 0.829 -1.164 -1.571
H -1.395 -1.621 0.504
H -1.992 0.784 0.367
H -2.843 -1.664 -1.445
H -1.411 -1.258 -2.539
H -0.589 1.580 2.658
H -0.349 2.275 1.027

Bond lengths, start to saddle to product (Å; atoms in order): C4-O6 1.43, 2.03, 3.14; C5-H16 1.09, 1.31, 2.95; O6-H16 2.82, 1.35, 0.96


C=C[C@]1(OC)CC[C@@H]1CC → C/C=C\CC/C(=C\C)OC

26
reactant, positions in Å
C 1.213 2.068 -0.410
C 1.350 0.747 -0.321
C 0.261 -0.254 -0.529
O 0.636 -1.164 -1.565
C 0.839 -0.557 -2.824
C -1.213 0.189 -0.683
C -1.628 -1.038 0.160
C -0.166 -1.165 0.658
C 0.110 -0.665 2.071
C -0.565 0.638 2.488
H 2.052 2.733 -0.260
H 0.256 2.523 -0.629
H 2.327 0.320 -0.113
H 1.005 -1.365 -3.532
H -0.034 0.019 -3.141
H 1.706 0.106 -2.819
H -1.596 0.257 -1.699
H -1.413 1.121 -0.160
H -2.394 -0.875 0.914
H -1.914 -1.882 -0.462
H 0.266 -2.158 0.542
H 1.191 -0.565 2.198
H -0.205 -1.453 2.760
H -0.345 0.854 3.533
H -0.216 1.482 1.897
H -1.648 0.578 2.391

26
transition state, 43 kcal/mol above the reactant
C 1.434 1.486 0.623
C 1.558 0.542 -0.404
C 0.462 -0.141 -0.901
O 0.698 -1.230 -1.736
C 0.919 -0.849 -3.084
C -0.973 0.359 -0.934
C -1.603 -0.713 -0.051
C -0.388 -1.050 0.804
C -0.069 -0.315 1.970
C -1.103 0.586 2.621
H 2.337 1.885 1.065
H 0.596 2.175 0.622
H 2.515 0.055 -0.551
H 1.040 -1.766 -3.654
H 0.073 -0.286 -3.486
H 1.821 -0.240 -3.171
H -1.377 0.444 -1.945
H -1.033 1.341 -0.466
H -2.472 -0.386 0.518
H -1.889 -1.580 -0.642
H 0.069 -2.021 0.665
H 0.814 0.575 1.551
H 0.555 -0.852 2.680
H -0.646 1.183 3.408
H -1.540 1.278 1.900
H -1.918 0.013 3.064

26
product, -5 kcal/mol relative to the reactant
C 2.393 1.455 0.537
C 2.204 0.414 -0.519
C 1.051 0.022 -1.065
O 1.105 -1.055 -1.932
C 0.448 -0.862 -3.172
C -0.321 0.544 -0.763
C -1.227 -0.528 -0.137
C -0.698 -1.007 1.181
C -1.163 -0.683 2.392
C -2.324 0.209 2.702
H 3.063 2.241 0.188
H 1.458 1.921 0.840
H 3.091 -0.104 -0.864
H 0.726 -1.702 -3.802
H -0.639 -0.847 -3.063
H 0.774 0.067 -3.646
H -0.784 0.914 -1.680
H -0.247 1.392 -0.086
H -2.231 -0.121 -0.032
H -1.294 -1.376 -0.822
H 0.170 -1.655 1.129
H 2.848 1.019 1.428
H -0.650 -1.101 3.250
H -1.991 1.091 3.252
H -2.840 0.550 1.809
H -3.046 -0.304 3.337

Bond lengths, start to saddle to product (Å; atoms in order): C3-C8 1.55, 2.11, 3.03; C9-H22 1.09, 1.32, 4.46; C1-H22 3.71, 1.44, 1.09


FC1=C=NC2(CO1)OSS2 → N#CC1(F)OCC(O[S-])=[S+]1

12
reactant, positions in Å
F 2.481 -1.106 1.339
C 1.269 -0.899 0.905
C 0.510 -1.731 0.118
N -0.525 -1.381 -0.524
C -0.499 0.080 -0.635
C -0.458 0.612 0.807
O 0.609 0.034 1.593
O -1.638 0.604 -1.272
S -0.979 0.902 -2.810
S 0.827 0.736 -1.733
H -1.404 0.371 1.291
H -0.294 1.684 0.789

12
transition state, 11 kcal/mol above the reactant
F 2.601 -0.812 0.836
C 1.346 -0.628 0.512
C 0.451 -1.744 0.152
N -0.632 -1.551 -0.360
C -0.607 0.141 -0.555
C -0.561 0.571 0.902
O 0.726 0.176 1.419
O -1.603 0.585 -1.332
S -0.811 0.943 -2.805
S 0.949 0.461 -1.350
H -1.344 0.107 1.497
H -0.615 1.656 0.954

12
product, -45 kcal/mol relative to the reactant
F 2.411 -0.731 0.601
C 1.093 -0.714 0.345
C 0.579 -2.102 0.353
N 0.096 -3.152 0.334
C -0.487 0.902 -0.624
C -0.725 0.617 0.826
O 0.484 0.057 1.311
O -1.184 1.704 -1.293
S -0.678 1.821 -2.962
S 0.797 0.064 -1.341
H -1.557 -0.085 0.935
H -0.931 1.525 1.386

Changing bonds at start, saddle and product (Å; atoms numbered as listed): N4-C5 1.47, 1.70, 4.21; S9-S10 2.11, 2.33, 2.81; C2-S10 3.13, 2.19, 1.88